Computed reactions and their energies (electronic energies, gas phase; ±0.9 kcal/mol)

Reactions of C=C=C=C(C)[BH2-][SH+]C#CCOCl

| product | reaction energy (kcal/mol) |
|---|---|
| BC1(C)C#CCC(COCl)=C1S | -16.1 |